Calculated reactions, lowest barriers found (electronic energies, gas phase; reactants and products apart; closed-shell steps only)

O=C1OC2N=NP1O2

| product | barrier (kcal/mol) | reaction energy (kcal/mol) |
|---|---|---|
| O=C=O.c1nnpo1 | 19.6 ± 0.6 | -33.9 ± 0.6 |

* * *

C=C(CC)C(C)BC

| product | barrier (kcal/mol) | reaction energy (kcal/mol) |
|---|---|---|
| CBC/C(=C\C)CC | 6.7 ± 0.6 | -1.7 ± 0.6 |
| BC.C=CC(=C)CC | 30.7 ± 0.6 | 31.6 ± 0.6 |
| C=C(CC)B(C)CC | 48.3 ± 0.6 | -9.3 ± 0.6 |
| CBC/C=C(\C)CC | 77.2 ± 0.6 | -2.2 ± 0.6 |

* * *

CN(C#N)PO.COP1CC1N

| product | barrier (kcal/mol) | reaction energy (kcal/mol) |
|---|---|---|
| COP1CC1(N)C(=N)N(C)PO | 82.2 ± 0.8 | -22.9 ± 0.8 |

* * *

O=CC1(Cl)CO1.OC/C=C/CS

| product | barrier (kcal/mol) | reaction energy (kcal/mol) |
|---|---|---|
| OC[C@H](/C=C/S)[C@H](O)[C@]1(Cl)CO1 | 27.9 ± 0.8 | -19.5 ± 0.8 |
| O[C@H](OC/C=C/CS)[C@@]1(Cl)CO1 | 31.0 ± 0.8 | -16.4 ± 0.8 |

* * *

C=C(N)/C(C)=N\CO

| product | barrier (kcal/mol) | reaction energy (kcal/mol) |
|---|---|---|
| C=N/C(C)=C(/N)CO | 52.7 ± 0.6 | 1.9 ± 0.6 |

* * *

CNC[C@H](Cl)[C@H](O)S

| product | barrier (kcal/mol) | reaction energy (kcal/mol) |
|---|---|---|
| CNCC(Cl)C=S.O | 49.0 ± 0.6 | 16.1 ± 0.6 |
| CNCC(Cl)C=O.S | 54.3 ± 0.6 | 15.2 ± 0.6 |
| CN/C=C\C(O)S.Cl | 61.8 ± 0.6 | 16.4 ± 0.6 |
| CNC/C=C(\O)S.Cl | 65.0 ± 0.6 | 14.2 ± 0.6 |
| CNC/C(Cl)=C\O.S | 70.7 ± 0.6 | 19.3 ± 0.6 |
| CNCC(Cl)[CH-][SH+]O | 83.3 ± 0.6 | 45.6 ± 0.6 |
| CNCCCl.O=CS | 96.0 ± 0.6 | 12.3 ± 0.6 |

* * *

C[C@H]1SS[C@H]1N.OC1=CCSC1

| product | barrier (kcal/mol) | reaction energy (kcal/mol) |
|---|---|---|
| C[C@H]1SS[C@H]1N[C@]1(O)CCSC1 | 54.7 ± 0.8 | -20.7 ± 0.8 |
| C[C@@]1([C@@H]2CSC[C@H]2O)SS[C@H]1N | 88.9 ± 1.1 | -21.9 ± 0.9 |

* * *

CCC(C)(CC)CSC

| product | barrier (kcal/mol) | reaction energy (kcal/mol) |
|---|---|---|
| C/C=C(\C)CC.CSC | 106.6 ± 0.6 | 21.8 ± 0.6 |

* * *

C[C@]1(C#N)CCO[C@@H]1O

| product | barrier (kcal/mol) | reaction energy (kcal/mol) |
|---|---|---|
| CC(C#N)(C=O)CCO | 42.4 ± 0.6 | 8.6 ± 0.6 |
| CC(C#N)CCOC=O | 78.2 ± 0.7 | -5.0 ± 0.6 |
| CCC(C)(C#N)C(=O)O | 90.8 ± 2.1 | -16.8 ± 0.6 |

* * *

C/N=C(/N)O.C=C=CC1SS1

| product | barrier (kcal/mol) | reaction energy (kcal/mol) |
|---|---|---|
| C=NC(N)(O)/C(C)=C/C1SS1 | 40.1 ± 0.8 | -24.1 ± 0.8 |
| C=NC(N)(O)/C(C)=C\C1SS1 | 47.1 ± 0.8 | -20.9 ± 0.8 |
| C/N=C(/N)O/C(C)=C/C1SS1 | 52.3 ± 0.8 | -27.5 ± 0.8 |

* * *

O=C(O)C1CNC1

| product | barrier (kcal/mol) | reaction energy (kcal/mol) |
|---|---|---|
| C=NCC=C(O)O | 43.9 ± 0.5 | 12.4 ± 0.5 |
| C1CNC1.O=C=O | 77.1 ± 0.5 | -3.6 ± 0.5 |
| OC(O)=C1CNC1 | 77.9 ± 0.5 | 29.5 ± 0.5 |
| O.O=C=C1CNC1 | 82.0 ± 0.5 | 43.0 ± 0.5 |
| OC1(O)C2CN1C2 | 87.1 ± 0.5 | 49.6 ± 0.5 |

* * *

C=C1NCC(=O)OC1=C

| product | barrier (kcal/mol) | reaction energy (kcal/mol) |
|---|---|---|
| O=C1CNC2=C(CC2)O1 | 46.6 ± 0.7 | 13.3 ± 0.7 |
| C=C1OC(=O)CN=C1C | 58.4 ± 0.6 | -9.9 ± 0.7 |
| C=C1OCC(=N)C(=C)O1 | 70.7 ± 0.7 | 23.2 ± 0.6 |
| C=C1NC=C(O)OC1=C | 72.2 ± 0.7 | 21.4 ± 0.6 |
| C=C1OC([O-])=C[NH+]=C1C | 74.0 ± 0.6 | 8.8 ± 0.6 |
| C=C(O)C(=C)NC=C=O | 78.6 ± 0.6 | 29.2 ± 0.6 |
| C#CC(=C)NCC(=O)O | 79.4 ± 0.6 | 19.6 ± 0.6 |